Isomers, calculated energies in kcal/mol (electronic energies, gas phase; best shapes found; machine-learned potential, ±0.5 kcal/mol)

C=CC=C=CC(=O)O < C#C/C=C\CC(=O)O ≈ C/C=C\C#CC(=O)O
0, 2, 2

---

C=C=CBr ≈ C#CCBr < BrC1=CC1
0, 0, 21